Computed reactions, easiest found (electronic energies, gas phase; reactants and products apart)

Reactant: CC1=C(C)SCCNC1
Product: C=CNCC(C)C(C)=S
Reaction energy: 8.9 ± 0.6 kcal/mol
Barrier: 53.6 ± 0.7 kcal/mol

Reactant: CC1=C(C)SCCNC1
Product: CC(=S)C1(C)CCNC1
Reaction energy: -2.3 ± 0.6 kcal/mol
Barrier: 75.3 ± 2.1 kcal/mol

Reactant: CC1=C(C)SCCNC1
Product: C=CNC/C(C)=C(/C)S
Reaction energy: 11.8 ± 0.6 kcal/mol
Barrier: 77.9 ± 2.1 kcal/mol

Reactant: CC1=C(C)SCCNC1
Product: C=C(C)C(=C)SCCN
Reaction energy: 11.1 ± 0.6 kcal/mol
Barrier: 84.0 ± 0.6 kcal/mol

Reactant: CC1=C(C)SCCNC1
Product: C=NC/C(C)=C(/C)SC
Reaction energy: 14.9 ± 0.6 kcal/mol
Barrier: 103.4 ± 0.6 kcal/mol

---

Reactant: BC1COC1.Br[BH-]1C=[O+]CC1
Product: BC1C[O+]([B-]2(Br)CCOC2)C1
Reaction energy: -37.0 ± 0.8 kcal/mol
Barrier: 2.3 ± 0.8 kcal/mol

---

Reactant: C=C[C@]1(OC)C(=N)[C@H]1Cl
Product: C/C=C(/OC)C(Cl)C#N
Reaction energy: -41.5 ± 0.6 kcal/mol
Barrier: 31.3 ± 0.6 kcal/mol

Reactant: C=C[C@]1(OC)C(=N)[C@H]1Cl
Product: C/C=C1\C(=N)C1Cl.C=O
Reaction energy: 12.5 ± 0.6 kcal/mol
Barrier: 56.1 ± 0.7 kcal/mol

---

Reactant: CC[C@H]1S[C@@H]2C[C@]2(Cl)S1
Product: CC/C=[S+]/[CH-]CC(=S)Cl
Reaction energy: 36.4 ± 0.7 kcal/mol
Barrier: 42.6 ± 0.6 kcal/mol

Reactant: CC[C@H]1S[C@@H]2C[C@]2(Cl)S1
Product: C=C1S[C@@H](CC)S[C@H]1Cl
Reaction energy: -10.0 ± 0.6 kcal/mol
Barrier: 44.8 ± 2.1 kcal/mol

Reactant: CC[C@H]1S[C@@H]2C[C@]2(Cl)S1
Product: C=CC(=S)Cl.CCC=S
Reaction energy: 24.8 ± 0.7 kcal/mol
Barrier: 52.6 ± 2.1 kcal/mol

Reactant: CC[C@H]1S[C@@H]2C[C@]2(Cl)S1
Product: CCC1SC=C(Cl)CS1
Reaction energy: -11.5 ± 0.6 kcal/mol
Barrier: 53.2 ± 2.1 kcal/mol